Calculated barriers (electronic energies, gas phase; relative to separate molecules; closed-shell steps only; from a machine-learned potential)

{"reactant": "C[C@@]12C[C@]1(C=O)C[C@]2(C)F", "reactions_kj_mol": [{"product": "C=C1C/C(=C/O)CC1(C)F", "barrier": 203, "error": 3}, {"product": "C=C(C=O)C/C(C)=C(/C)F", "barrier": 263, "error": 9}, {"product": "CC1(F)CC(=C=O)C1(C)C", "barrier": 278, "error": 3}, {"product": "C[C@@H]1CC(=C=O)C[C@]1(C)F", "barrier": 321, "error": 9}]}

{"reactant": "CSC1(C)OC=C1C", "reactions_kj_mol": [{"product": "CS/C(C)=C(\\C)C=O", "barrier": 83, "error": 2, "type": "ring opening"}, {"product": "C=S.CC1=C(C)OC1", "barrier": 194, "error": 2}]}

{"reactant": "CC(=S)SC1=CC1", "reactions_kj_mol": [{"product": "C=C(S)SC1=CC1", "barrier": 249, "error": 2, "type": "[1,3] hydrogen shift"}, {"product": "C=C=S.S=C1CC1", "barrier": 250, "error": 2}, {"product": "CC=S.S=C1C=C1", "barrier": 256, "error": 2}]}

{"reactant": "BC(=C)CCC.S=NC1CNC1", "reactions_kj_mol": [{"product": "BC(CCC)CSN=C1CNC1", "barrier": 17, "error": 9, "type": "addition"}, {"product": "B/C(=C\\CC(CN)N=S)CCC", "barrier": 267, "error": 9}]}

{"reactant": "CN1CC[SiH2]1.OC12NN1CS2", "reactions_kj_mol": [{"product": "CCN(C)[SiH2]OC12NN1CS2", "barrier": 118, "error": 3}]}

{"reactant": "CC1N=C1C(Cl)=C=CCC=S", "reactions_kj_mol": [{"product": "CC1[N-]/C1=C(/Cl)C1=CCC=[S+]1", "barrier": 73, "error": 9, "type": "ring closure (ring of 5)"}, {"product": "CC1[NH+]=C1C(Cl)=C=C/C=C/[S-]", "barrier": 175, "error": 3, "type": "[1,6] hydrogen shift"}, {"product": "C=CN=C=C(Cl)/C=C\\CC=S", "barrier": 197, "error": 3}, {"product": "C=CN=C=C(Cl)/C=C/CC=S", "barrier": 199, "error": 3}, {"product": "CC1=NC/1=C(Cl)/C=C/CC=S", "barrier": 293, "error": 4, "type": "[1,5] hydrogen shift"}]}

{"reactant": "C=CCCC(C)OS(=O)(=O)O", "reactions_kj_mol": [{"product": "C=CC/C=C/C.O=S(=O)(O)O", "barrier": 167, "error": 3}, {"product": "C=CCCC=C.O=S(=O)(O)O", "barrier": 182, "error": 3}, {"product": "C=CCCC1CS(=O)(O)(O)O1", "barrier": 344, "error": 3}]}

{"reactant": "C=C/C=C(\\F)C1(Cl)CC1", "reactions_kj_mol": [{"product": "FC1(C2(Cl)CC2)C=CC1", "barrier": 225, "error": 3, "type": "ring closure (ring of 4)"}, {"product": "C=C/C=C(\\F)C1=CC1.Cl", "barrier": 269, "error": 3, "type": "loss of hydrogen chloride"}]}

{"reactant": "CCC1=C(CC=O)C1", "reactions_kj_mol": [{"product": "C=C1CC1CC.[C-]#[O+]", "barrier": 187, "error": 1, "type": "loss of carbon monoxide"}, {"product": "C=C1C=C1CC.C=O", "barrier": 279, "error": 2, "type": "loss of formaldehyde"}, {"product": "C=C1C/C1=C/C.C=O", "barrier": 284, "error": 1, "type": "loss of formaldehyde"}, {"product": "CCC12CC1=CCO2", "barrier": 288, "error": 2}]}

{"reactant": "CCC(=C=CS)CC", "reactions_kj_mol": [{"product": "CCC(=CC=S)CC", "barrier": 194, "error": 2, "type": "[1,3] hydrogen shift"}, {"product": "C#C/C(=C\\C)CC.S", "barrier": 267, "error": 2, "type": "loss of hydrogen sulfide"}, {"product": "CC.CCC#CC=S", "barrier": 337, "error": 2, "type": "loss of ethane"}]}

{"reactant": "CO/C=C(/C)[C@@H](Cl)[C@H](C)F", "reactions_kj_mol": [{"product": "C/C=C(Cl)/C(C)=C\\OC.F", "barrier": 259, "error": 3, "type": "loss of hydrogen fluoride"}, {"product": "C=CC(Cl)/C(C)=C\\OC.F", "barrier": 264, "error": 3, "type": "loss of hydrogen fluoride"}, {"product": "C=CF.COC/C(C)=C/Cl", "barrier": 282, "error": 3}]}

{"reactant": "C=NP(C)CC.CSC(N)(O)F", "reactions_kj_mol": [{"product": "CCP(C)NCNC(O)(F)SC", "barrier": 171, "error": 4, "type": "addition"}]}